Computed activation energies (gas phase, electronic energies; relative to separate molecules; closed-shell steps only; machine-learned potential)

CNC(CN)SN

| product | barrier (kJ/mol) |
|---|---|
| C/N=C\CN.NS | 198 ± 2 |
| CN.N/C=C/SN | 291 ± 2 |
| C/N=C\SN.CN | 435 ± 2 |


COC(N)ON1C=NC1

| product | barrier (kJ/mol) |
|---|---|
| C=N/C=N/OC(N)OC | 75 ± 3 |
| COC=N.ON1C=NC1 | 182 ± 3 |
| C1=NCN1.COC(N)=O | 188 ± 3 |
| C#N.C=NOC(N)OC | 190 ± 9 |
| CO[C@H]1N[C@@H]2NCN2O1 | 227 ± 3 |


CB1CCOC1

| product | barrier (kJ/mol) |
|---|---|
| C=COCBC | 182 ± 2 |
| C/B=C/OCC | 241 ± 2 |
| C[B-]1=CC[OH+]C1 | 246 ± 2 |
| C/B=C/COC | 261 ± 2 |


C=C(C)[C@H]1CNC[C@@H]1C

| product | barrier (kJ/mol) |
|---|---|
| C[C@H]1CN2C[C@@H]1C2(C)C | 390 ± 3 |
| C=NCC(C)CC(=C)C | 417 ± 3 |


C=COC1(C2=C(N)S2)BO1

| product | barrier (kJ/mol) |
|---|---|
| B=O.C=COC#CC(N)=S | 21 ± 3 |
| NC1=C2S[C@H](C1)O[C@@]21BO1 | 106 ± 3 |


C/C(=N\O)SCC=S

| product | barrier (kJ/mol) |
|---|---|
| C=CSN(O)C(C)=S | 143 ± 2 |
| C=C1SCCSN1O | 212 ± 2 |
| C=C=S.CC(=S)NO | 243 ± 2 |


C=COC(=O)Cl.NN/C(F)=C\S

| product | barrier (kJ/mol) |
|---|---|
| C=COC(=O)N(N)/C(F)=C\S.Cl | 72 ± 4 |
| C[C@H](OC(=O)Cl)[C@@](F)(C=S)NN | 95 ± 4 |
| NNC(F)(C=S)CCOC(=O)Cl | 104 ± 4 |
| N/N=C(\F)C(S)CCOC(=O)Cl | 125 ± 4 |
| C=CO[C@H](Cl)O[C@](F)(C=S)NN | 158 ± 4 |


C[C@H]1CCO[SiH2][C@@H]1S

| product | barrier (kJ/mol) |
|---|---|
| CC(C=S)CCO[SiH3] | 292 ± 2 |
| CC1=C[SiH2]OCC1.S | 299 ± 2 |
| C=C[C@H](C)[C@@H](S)[SiH2]O | 314 ± 2 |
| CCCCO[SiH2]C=S | 343 ± 2 |
| CCC(C)C1[SH+][SiH]1[O-] | 349 ± 3 |
| C[C@@H]1[C@@H](S)[SiH2]O[C@H]1C | 366 ± 2 |


C=CO/C(CO)=C(/C)N=O

| product | barrier (kJ/mol) |
|---|---|
| C/C(N=O)=C1\COC(C)O1 | 208 ± 3 |
| C#C.CC(N=O)C(=O)CO | 240 ± 3 |
| C=CO[C@]1([C@@H](C)N=O)CO1 | 257 ± 3 |
| CC1(N=O)CC=[O+][C-]1CO | 296 ± 9 |
| C/C(N=O)=C1\COCCO1 | 297 ± 3 |


CNCC(OC)PF

| product | barrier (kJ/mol) |
|---|---|
| CNC/C=P/F.CO | 222 ± 2 |
| CNC/C=P\F.CO | 232 ± 2 |
| COCCN(C)PF | 376 ± 2 |


C[C@H](CBr)[C@](C)(N)F

| product | barrier (kJ/mol) |
|---|---|
| CC(=N)C(C)CBr.F | 168 ± 2 |
| C/C(N)=C(/C)CBr.F | 170 ± 2 |
| C=C(N)C(C)CBr.F | 179 ± 2 |
| Br.C=C(C)C(C)(N)F | 245 ± 3 |
| CC(N)(F)C(C)(C)Br | 283 ± 2 |
| CC[C@H](Br)[C@](C)(N)F | 298 ± 3 |
| C=C(F)C(C)CBr.N | 329 ± 2 |
| C.CC(CBr)C(=N)F | 400 ± 9 |
| CC(=N)F.CCCBr | 432 ± 2 |


CC1=C2CC1(Cl)NO2

| product | barrier (kJ/mol) |
|---|---|
| C[C@]12N[C@@]1(Cl)CC2=O | 10 ± 9 |
| CC(=C=O)CC(=N)Cl | 21 ± 9 |